Isomers by computed energy, kJ/mol (gas phase, electronic energies; best shapes found; from a machine-learned potential, ±3 kJ/mol)

CC1=C(N)NCCC1C  0
C=N/C(N)=C(/C)C(C)C  89
CC1=C([NH-])[NH2+]CCC1C  169
CC1=C([NH3+])[N-]CCC1C  195

---

N#CC(=O)CC=O  0
C=COC(=O)C#N  5
O=C=C1COC=N1  52
O=C=C=NC1CO1  267

---

N#Cc1ccc([CH-]NO)cc1  0
N#Cc1ccc(CN[O-])cc1  37
N#Cc1c[c-]c(CNO)cc1  60
N#C[C-]1C=CC2(C=C1)CNO2  71
N#Cc1ccc(C[N-]O)cc1  73

---

CS(=O)(=O)C#[N+]CO  0
CS(=O)(O)=C=NC=[OH+]  83
C=S(=O)(O)C#[N+]CO  145